Addition, calculated reaction energy and barrier (electronic energies, gas phase; relative to separate molecules; closed-shell steps only; machine-learned potential)

reaction energy, barrier in kJ/mol
- C=CO.SCc1ccncc1 → O=CCC1C=C(CS)C=CN1: -5 ± 3, 90 ± 3
- C#N.CC(=O)OCS → [C-]#[N+]C(C)(O)OCS: 89 ± 2, 212 ± 2
- CS.N#CCS → C[SH+]C(=N)C[S-]: 212 ± 2, 231 ± 2
- C=P.OCCCS → OCC(CP)CS: -101 ± 2, 270 ± 2
- C[Si](C)(C)CS.c1ccoc1 → C[Si](C)(CS)CC1C=CCO1: -11 ± 3, 278 ± 3
- C=CC(=C)C.SCC1CC1 → C=CC(C)CC1(CS)CC1: -83 ± 3, 372 ± 4